Computed reactant, transition state and product (gas phase, electronic energies; ±0.6 kcal/mol)

C=C(C(=S)C(C)=O)N(C)C → CC(=O)C1=C(N(C)C)CS1 (ring closure (ring of 4))

Reactant (Å):
C -1.79 1.19 -0.16
C -0.56 0.68 0.02
C 0.06 0.72 1.36
S -0.10 1.91 2.45
C 0.84 -0.52 1.75
C -0.00 -1.70 2.12
O 2.05 -0.52 1.79
N 0.16 -0.06 -0.93
C 1.50 0.45 -1.20
C -0.55 -0.36 -2.16
H -2.30 1.66 0.67
H -2.31 1.13 -1.11
H -0.53 -1.48 3.05
H 0.63 -2.58 2.26
H -0.74 -1.89 1.35
H 1.46 1.36 -1.81
H 2.07 -0.31 -1.73
H 2.02 0.67 -0.27
H -1.48 -0.87 -1.93
H 0.07 -1.02 -2.76
H -0.77 0.54 -2.74

Transition state (Å), 25.5 kcal/mol above it:
C -1.83 1.03 -0.25
C -0.54 0.42 -0.20
C -0.20 0.24 1.16
S -1.12 1.38 2.04
C 0.60 -0.85 1.72
C 0.27 -1.32 3.12
O 1.46 -1.41 1.06
N 0.18 0.09 -1.30
C 1.61 0.30 -1.36
C -0.48 0.08 -2.60
H -2.64 0.56 0.29
H -2.12 1.68 -1.07
H -0.10 -0.52 3.75
H 1.16 -1.78 3.55
H -0.51 -2.08 3.04
H 1.84 1.23 -1.88
H 2.08 -0.53 -1.90
H 2.02 0.32 -0.36
H -1.50 -0.27 -2.48
H 0.06 -0.61 -3.25
H -0.49 1.06 -3.07

Product (Å), at -5.6 kcal/mol:
C -1.97 0.63 -0.06
C -0.58 0.07 -0.24
C -0.22 -0.06 1.08
S -1.76 0.57 1.76
C 0.90 -0.55 1.86
C 0.76 -0.40 3.35
O 1.90 -1.07 1.37
N -0.02 -0.19 -1.44
C 1.40 -0.45 -1.58
C -0.67 0.28 -2.64
H -2.77 -0.03 -0.40
H -2.10 1.64 -0.43
H 0.61 0.65 3.61
H 1.65 -0.78 3.84
H -0.12 -0.94 3.70
H 1.92 0.48 -1.85
H 1.55 -1.17 -2.38
H 1.80 -0.83 -0.65
H -1.75 0.31 -2.51
H -0.45 -0.40 -3.46
H -0.33 1.28 -2.92

Bond lengths, start to saddle to product (Å; atoms in order): C1–S4 3.20, 2.43, 1.84


C#CN(C)CN → C=C=NC.C=N

Reactant (Å):
C -0.65 -1.86 1.49
C -0.27 -1.13 0.60
N 0.18 -0.31 -0.37
C -0.40 -0.58 -1.69
C 0.15 1.12 0.00
N 0.90 1.43 1.18
H -0.95 -2.53 2.25
H -1.46 -0.31 -1.73
H 0.14 -0.00 -2.43
H -0.29 -1.63 -1.91
H -0.88 1.44 0.15
H 0.57 1.65 -0.85
H 1.86 1.11 1.08
H 0.51 0.97 1.99

Transition state (Å), 38.2 kcal/mol above it:
C 0.34 1.79 0.78
C 0.61 0.99 -0.16
N 0.70 -0.14 -0.72
C -0.11 -0.40 -1.91
C -0.34 -1.19 0.91
N -0.33 -0.41 1.96
H 0.68 2.75 1.12
H -0.24 -1.48 -2.01
H -1.10 0.08 -1.85
H 0.40 -0.04 -2.79
H -1.22 -1.17 0.27
H 0.32 -2.04 0.83
H 0.49 -0.56 2.54
H -0.31 0.75 1.61

Product (Å), at 3.2 kcal/mol:
C 0.30 1.83 0.75
C 0.58 0.98 -0.21
N 0.91 0.15 -1.05
C 0.05 -0.13 -2.20
C -0.53 -1.64 1.36
N -0.55 -0.97 2.44
H 0.61 2.86 0.67
H -0.20 -1.19 -2.20
H -0.86 0.46 -2.20
H 0.62 0.07 -3.11
H -1.37 -1.56 0.68
H 0.29 -2.29 1.06
H 0.30 -1.13 2.98
H -0.25 1.49 1.61

Bond lengths, start to saddle to product (Å; atoms in order): N3–C5 1.48, 2.20, 3.33; N6–H14 1.01, 1.21, 2.61; C1–H14 3.10, 1.48, 1.08


C=C(C)OC(=C)C#N → C=C=C=NCC(C)=O ([3,3] sigmatropic shift)

Reactant (Å):
C -0.08 -1.13 1.97
C -0.35 -0.63 0.77
C -1.59 0.10 0.37
O 0.54 -0.90 -0.27
C 0.98 0.17 -1.00
C 1.19 0.08 -2.31
C 1.30 1.36 -0.26
N 1.53 2.33 0.33
H -0.78 -1.01 2.78
H 0.85 -1.66 2.14
H -1.36 1.11 0.03
H -2.09 -0.42 -0.44
H -2.26 0.18 1.22
H 1.62 0.91 -2.84
H 0.94 -0.83 -2.84

Transition state (Å), 52.4 kcal/mol above it:
C 0.19 -0.31 1.77
C -0.52 -0.66 0.60
C -1.90 -0.14 0.35
O 0.15 -1.13 -0.37
C 1.23 0.30 -1.11
C 1.53 0.09 -2.37
C 1.36 1.07 -0.01
N 1.07 1.21 1.15
H -0.35 0.07 2.62
H 1.09 -0.86 1.99
H -1.83 0.79 -0.23
H -2.46 -0.85 -0.24
H -2.43 0.07 1.27
H 2.15 0.78 -2.92
H 1.15 -0.79 -2.87

Product (Å), at 25.0 kcal/mol:
C 0.34 -0.31 1.80
C -0.54 -1.12 0.88
C -1.77 -0.44 0.33
O -0.27 -2.27 0.62
C 1.33 0.88 -1.37
C 1.46 0.96 -2.68
C 1.18 0.78 -0.11
N 1.08 0.77 1.13
H -0.25 0.16 2.59
H 1.07 -0.97 2.27
H -1.53 0.57 -0.01
H -2.19 -1.02 -0.48
H -2.50 -0.35 1.13
H 2.03 1.76 -3.14
H 1.00 0.23 -3.33

Changing bonds at start, saddle and product (Å; atoms numbered as listed): O4–C5 1.36, 1.93, 4.06; C1–N8 4.15, 1.87, 1.47